Substituent effects on [R]CSC (loss of methylamine), computed (gas phase, no zero-point energy; closed-shell steps only; lowest routes found)

R = amino: CSCN → C=S.CN

barrier, eV
CSCN(C)C → C=S.CN(C)C: 2.33 ± 0.02
CSCN → C=S.CN: 2.65 ± 0.01
CSCOC(F)(F)F → C=S.COC(F)(F)F: 3.20 ± 0.02
CSCF → C=S.CF: 3.29 ± 0.01
CSCC(C)C → C=S.CC(C)C: 3.37 ± 0.09